Calculated reactions, lowest barriers found (gas phase, electronic energies; relative to separate molecules; ±0.04 eV)

C=CC(C)(Cl)Br.OCC1(S)C=C1

| product | barrier (eV) | reaction energy (eV) | kind |
|---|---|---|---|
| C/C(Cl)=C\C[C@@H]1[C@H](Br)[C@]1(S)CO | 1.30 | -2.27 |  |
| CC(Cl)(Br)CCOCC1(S)C=C1 | 2.20 | -0.74 | addition |
| C[C@@H](OCC1(S)C=C1)[C@@](C)(Cl)Br | 2.32 | -0.87 | addition |
| C[C@@H](SC1(CO)C=C1)[C@@](C)(Cl)Br | 2.79 | -1.06 | addition |